Calculated reactions, lowest barriers found (electronic energies, gas phase; relative to the pair in contact; products in contact; closed-shell steps only; ±0.5 kcal/mol)

{
 "reactant": "O/C=C\\F.[Br-]",
 "reactions_kcal_mol": [
  {
   "product": "O=CCF.[Br-]",
   "reaction_energy": -9.0,
   "barrier": 36.7,
   "type": "hydrogen shift, carried by another molecule"
  },
  {
   "product": "F.[O-]/C=C/Br",
   "reaction_energy": 5.0,
   "barrier": 39.8
  },
  {
   "product": "O/C=C/Br.[F-]",
   "reaction_energy": 40.5,
   "barrier": 64.4,
   "type": "substitution at carbon"
  },
  {
   "product": "F/C=[C-]/Br.O",
   "reaction_energy": 47.4,
   "barrier": 79.7
  }
 ]
}

{
 "reactant": "C=[NH2+].CN(C)/C=C\\O",
 "reactions_kcal_mol": [
  {
   "product": "C=N.C[NH+](C)/C=C\\O",
   "reaction_energy": -16.7,
   "barrier": 2.7
  },
  {
   "product": "C[NH+](C)/C=C\\OCN",
   "reaction_energy": -17.6,
   "barrier": 7.6,
   "type": "addition"
  }
 ]
}

{
 "reactant": "O/C=C\\F.O=P([O-])(O)O",
 "reactions_kcal_mol": [
  {
   "product": "O.O=P(O)(O)O/[C-]=C/F",
   "reaction_energy": 39.5,
   "barrier": 81.3
  }
 ]
}

{
 "reactant": "O/C=C\\C(F)F.[Br-]",
 "reactions_kcal_mol": [
  {
   "product": "O/C=C\\C(F)Br.[F-]",
   "reaction_energy": 36.0,
   "barrier": 43.2,
   "type": "substitution at carbon"
  },
  {
   "product": "FC(F)/C=[C-]/Br.O",
   "reaction_energy": 42.5,
   "barrier": 73.1
  },
  {
   "product": "FCF.[O-]/C=C/Br",
   "reaction_energy": 38.0,
   "barrier": 95.1
  }
 ]
}